Lowest calculated barriers found (gas phase, no zero-point energy; products apart; ±0.018 eV)

reactant: CCB(C)CC
product: C=C.CBCC
reaction energy: 1.52 eV
barrier: 1.55 eV

reactant: CCB(C)CC
product: C.CCB1CC1
reaction energy: 1.76 eV
barrier: 2.47 eV

reactant: CCB(C)CC
product: CBC(C)CC
reaction energy: 0.44 eV
barrier: 2.53 eV

reactant: CCB(C)CC
product: C.C/C=B\CC
reaction energy: 1.99 eV
barrier: 2.75 eV

reactant: CCB(C)CC
product: CCCB(C)C
reaction energy: -0.10 eV
barrier: 2.80 eV